Computed reactant, transition state and product (gas phase, no zero-point energy; ±0.5 kcal/mol)

C=C([O-])CC(C)C → [CH2-]C(C)CC(C)=O ([1,5] hydrogen shift)

18
reactant, positions in Å
C -1.76 1.79 1.25
C -1.50 1.06 0.11
O -1.76 1.37 -1.10
C -0.81 -0.30 0.30
C 0.42 -0.44 -0.59
C 1.50 0.55 -0.18
C 0.97 -1.86 -0.58
H -2.26 2.75 1.18
H -1.49 1.41 2.23
H -0.54 -0.46 1.35
H -1.53 -1.08 0.02
H 0.09 -0.19 -1.60
H 1.09 1.56 -0.16
H 2.35 0.52 -0.87
H 1.87 0.32 0.82
H 1.29 -2.14 0.43
H 1.83 -1.96 -1.25
H 0.21 -2.58 -0.89

18
transition state, 41.2 kcal/mol above the reactant
C -1.06 1.87 0.88
C -1.65 0.83 0.05
O -2.47 1.02 -0.86
C -0.93 -0.48 0.18
C 0.46 -0.41 -0.54
C 1.38 0.64 0.05
C 1.03 -1.83 -0.54
H -1.48 2.86 0.72
H -0.99 1.61 1.94
H -0.74 -0.73 1.24
H -1.54 -1.27 -0.27
H 0.24 -0.13 -1.58
H 0.13 1.70 0.53
H 2.13 0.98 -0.68
H 1.90 0.26 0.94
H 1.26 -2.14 0.48
H 1.96 -1.87 -1.11
H 0.33 -2.56 -0.97

18
product, 39.0 kcal/mol relative to the reactant
C -1.14 2.00 0.86
C -1.62 0.79 0.12
O -2.60 0.83 -0.62
C -0.79 -0.45 0.26
C 0.54 -0.39 -0.54
C 1.57 0.50 0.13
C 0.97 -1.85 -0.76
H -1.70 2.88 0.58
H -1.22 1.82 1.94
H -0.52 -0.61 1.31
H -1.41 -1.29 -0.08
H 0.30 0.02 -1.53
H -0.05 2.06 0.65
H 2.46 0.60 -0.51
H 1.88 0.05 1.09
H 1.17 -2.32 0.20
H 1.90 -1.87 -1.33
H 0.21 -2.44 -1.29

Bond lengths, start to saddle to product (Å; atoms in order): C6-H13 1.09, 1.72, 2.31; C1-H13 3.19, 1.25, 1.11


NC1=C(CO)C(Cl)N1 → N=C(N)/C(=C/Cl)CO (ring opening)

15
reactant, positions in Å
N 1.29 -1.73 -0.65
C 0.27 -0.97 -0.15
C -0.04 0.33 0.08
C 0.66 1.63 0.13
O 0.23 2.55 -0.87
C -1.43 -0.12 0.44
Cl -1.99 0.28 2.08
N -0.97 -1.53 0.29
H 2.16 -1.24 -0.76
H 1.40 -2.61 -0.19
H 1.74 1.46 0.06
H 0.46 2.12 1.08
H 0.21 2.08 -1.70
H -2.24 0.14 -0.24
H -1.47 -2.06 -0.42

15
transition state, 24.2 kcal/mol above the reactant
N 1.16 -1.53 -0.96
C 0.15 -1.02 -0.19
C -0.15 0.30 0.14
C 0.70 1.49 0.37
O 0.44 2.58 -0.51
C -1.53 0.11 0.43
Cl -2.25 0.90 1.79
N -0.85 -1.77 0.32
H 1.88 -0.88 -1.24
H 1.53 -2.42 -0.65
H 1.75 1.19 0.30
H 0.54 1.88 1.37
H 0.28 2.21 -1.38
H -2.27 -0.14 -0.31
H -1.11 -2.54 -0.30

15
product, -20.7 kcal/mol relative to the reactant
N 1.19 -1.01 -1.06
C 0.03 -1.13 -0.32
C -0.36 0.13 0.38
C 0.66 1.22 0.56
O 1.01 1.83 -0.69
C -1.63 0.24 0.79
Cl -2.27 1.61 1.61
N -0.67 -2.18 -0.15
H 1.43 -0.10 -1.40
H 1.39 -1.78 -1.68
H 1.59 0.79 0.93
H 0.31 1.96 1.27
H 0.22 2.28 -1.01
H -2.33 -0.56 0.64
H -0.31 -2.95 -0.71

Changing bonds at start, saddle and product (Å; atoms numbered as listed): C6-N8 1.49, 2.00, 2.77


C/C([O-])=C/P(C)C → [CH-]=C(C)OP(C)C ([1,3] shift of a group)

17
reactant, positions in Å
C -0.67 -0.26 -0.21
C -0.75 0.31 -1.47
O 0.16 0.30 -2.34
C -2.04 1.04 -1.85
P 0.81 -1.15 0.24
C 0.48 -1.35 2.05
C 2.06 0.20 0.37
H -1.49 -0.19 0.49
H -2.81 0.97 -1.07
H -2.43 0.61 -2.77
H -1.82 2.09 -2.05
H -0.34 -2.05 2.20
H 1.36 -1.74 2.56
H 0.20 -0.39 2.50
H 3.03 -0.19 0.71
H 1.72 0.99 1.05
H 2.17 0.62 -0.63

17
transition state, 42.7 kcal/mol above the reactant
C -1.40 -0.71 0.20
C -1.27 0.17 -0.80
O 0.07 0.35 -1.02
C -2.19 0.90 -1.72
P 0.61 -0.94 0.13
C 0.72 -0.57 1.96
C 2.35 -0.12 -0.12
H -2.33 -1.12 0.58
H -3.23 0.71 -1.46
H -2.02 0.58 -2.75
H -2.00 1.97 -1.68
H -0.02 -1.17 2.49
H 1.73 -0.78 2.34
H 0.50 0.48 2.14
H 3.09 -0.74 0.38
H 2.42 0.90 0.27
H 2.58 -0.09 -1.19

17
product, 40.1 kcal/mol relative to the reactant
C -1.84 -0.97 0.33
C -1.44 -0.05 -0.55
O -0.03 0.19 -0.68
C -2.15 0.87 -1.50
P 0.83 -0.98 0.12
C 0.85 -0.42 1.87
C 2.44 -0.16 -0.32
H -2.94 -1.07 0.32
H -3.22 0.75 -1.40
H -1.86 0.66 -2.54
H -1.89 1.92 -1.31
H 0.05 -0.92 2.41
H 1.82 -0.65 2.31
H 0.68 0.66 1.91
H 3.26 -0.68 0.19
H 2.46 0.90 -0.04
H 2.61 -0.23 -1.39

Changing bonds at start, saddle and product (Å; atoms numbered as listed): C1-P5 1.78, 2.03, 2.68; O3-P5 3.03, 1.81, 1.65